Lowest calculated barriers found (electronic energies, gas phase; products apart; closed-shell steps only)

reaction, barrier, reaction energy (kcal/mol)
C=C(C)C(C)(N)/N=C(/C)O >> C=C(C)/C(C)=N\C(C)=O.N  20.6 ± 0.7  10.4 ± 0.7
C=C(C)C(C)(N)/N=C(/C)O >> C.C=C(C)/C(N)=N\C(C)=O  54.8 ± 0.7  3.8 ± 0.7
C=C(C)C(C)(N)/N=C(/C)O >> C=C(O)N1C(C)(C)C1(C)N  58.6 ± 0.7  24.6 ± 0.7
C[C@H]1C[C@@]1(N)CN >> C[C@H]1[CH-][C@@]1([NH3+])CN  71.3 ± 0.5  68.2 ± 0.5
C[C@H]1C[C@@]1(N)CN >> C[C-]1CC1([NH3+])CN  76.5 ± 0.5  69.6 ± 0.5
C[C@H]1C[C@@]1(N)CN >> CC1C/C1=C\N.N  78.5 ± 0.5  22.9 ± 0.5
C[C@H]1C[C@@]1(N)CN >> CCCC(=N)CN  86.5 ± 0.5  -11.1 ± 0.5
C[C@H]1C[C@@]1(N)CN >> C=N.C[C@H]1C[C@@H]1N  108.7 ± 0.5  24.9 ± 0.5
COCC1CC(N)=C1C >> C=C(N)/C(C)=C/COC  36.1 ± 0.6  -4.6 ± 0.6
COCC1CC(N)=C1C >> C=C(N)/C(C)=C\COC  37.2 ± 0.6  -4.8 ± 0.6
COCC1CC(N)=C1C >> COCC(C)C(C)=C=N  93.2 ± 0.6  2.7 ± 0.6
CSN(C)C(C)=S >> C/N=C(\C)S.C=S  43.1 ± 0.5  27.8 ± 0.5
CSN(C)C(C)=S >> C=S.CNC(C)=S  66.2 ± 0.5  14.3 ± 0.5
CSN(C)C(C)=S >> C=C([S-])[NH+](C)SC  75.8 ± 0.5  35.4 ± 0.5
CC1=C(C)C(C)(O)N(C=N)O1 >> CC(=O)/C(C)=C(/C)O/N=C/N  17.9 ± 0.8  4.1 ± 0.8
CC1=C(C)C(C)(O)N(C=N)O1 >> C=C1ON2[C@H](N)[C@@]1(C)[C@@]2(C)O  63.1 ± 0.8  21.1 ± 0.8
CC(N)C(=C=C=O)C(=N)N >> CC1NC(O)=C=C1C(=N)N  58.6 ± 0.7  3.0 ± 0.7
CC(N)C(=C=C=O)C(=N)N >> CC=N.N=C(N)C#CC=O  59.5 ± 0.7  27.7 ± 0.7
CC(N)C(=C=C=O)C(=N)N >> CC(N)C1=C=C(O)NC1=N  81.4 ± 2.1  14.9 ± 0.7
CC(N)C(=C=C=O)C(=N)N >> CC(N)C1=CC(=O)NC1=N  83.0 ± 0.7  -45.0 ± 0.7
CC(N)C(=C=C=O)C(=N)N >> CC(N)C=C=C=O.N=C=N  92.4 ± 0.7  27.2 ± 0.7
C[C@H](N)[C@H](C)O[C@H](F)Cl >> C=CC(C)N.OC(F)Cl  59.5 ± 0.6  18.0 ± 0.6
C[C@H](N)[C@H](C)O[C@H](F)Cl >> C[C-](O[C@H](F)Cl)[C@H](C)[NH3+]  68.0 ± 0.6  61.1 ± 0.6
C[C@H](N)[C@H](C)O[C@H](F)Cl >> C.C[C@@H](C=N)O[C@H](F)Cl  89.4 ± 2.1  19.1 ± 0.6
C[C@H](N)[C@H](C)O[C@H](F)Cl >> C.C/C(=C/N)OC(F)Cl  109.5 ± 0.6  18.0 ± 0.6
N=C(N)C#CC#CC1CCC1 >> C=C(C#CC#CC(=N)N)CC  82.0 ± 2.1  -7.2 ± 0.8
N=C(N)C#CC#CC1CCC1 >> N=C(N)C=C=C=C1[C@@H]2CC[C@H]12  84.0 ± 0.8  14.3 ± 0.8
N=C(N)C#CC#CC1CCC1 >> C#CC#CC1CCC1.N#CN  89.3 ± 0.8  21.2 ± 0.8
N=C(N)C#CC#CC1CCC1 >> NC1=NC/1=C/C#CC1CCC1  95.7 ± 0.8  18.0 ± 0.8